Lowest calculated barriers found (gas phase, electronic energies; products apart; closed-shell steps only)

**S=CCOc1ccccc1**
* C=CSC1C=CC=CC1=O, Ea = 125 ± 3 kJ/mol; energy change 43 ± 3 kJ/mol
* C=C=S.O=C1C=CC=CC1, Ea = 282 ± 3 kJ/mol; energy change 131 ± 3 kJ/mol
* C1=C[C@H]2S[C@@H]3COC2=C[C@H]13, Ea = 315 ± 3 kJ/mol; energy change 290 ± 3 kJ/mol
* S=CCOC1=C=CC=CC1, Ea = 467 ± 3 kJ/mol; energy change 292 ± 3 kJ/mol

* * *

**C#CCC(=S)c1ccc(Cl)cc1**
* C#C/C=C1/SC12C=CC(Cl)=CC2, Ea = 295 ± 4 kJ/mol; energy change 147 ± 4 kJ/mol
* S=C1CC2=C[C@H]3C=C1[C@@H]2C=C3Cl, Ea = 311 ± 4 kJ/mol; energy change 208 ± 4 kJ/mol
* S=C1CC#CC2C=C1CC=C2Cl, Ea = 469 ± 4 kJ/mol; energy change 279 ± 4 kJ/mol

* * *

**OCCC(=S)CCl**
* SC1(CCl)CCO1, Ea = 173 ± 2 kJ/mol; energy change 35 ± 2 kJ/mol
* C=CC(=S)CCl.O, Ea = 237 ± 2 kJ/mol; energy change 46 ± 2 kJ/mol
* OC/C=C(/S)CCl, Ea = 246 ± 2 kJ/mol; energy change 16 ± 2 kJ/mol
* ClCC1CCOS1, Ea = 317 ± 2 kJ/mol; energy change 8 ± 2 kJ/mol
* C=O.CC(=S)CCl, Ea = 379 ± 2 kJ/mol; energy change 78 ± 2 kJ/mol

* * *

**NCC(=S)c1ccc(C(F)(F)F)cc1**
* C=N.FC(F)(F)c1ccc(C=S)cc1, Ea = 313 ± 9 kJ/mol; energy change 104 ± 4 kJ/mol
* CNC(=S)c1ccc(C(F)(F)F)cc1, Ea = 370 ± 4 kJ/mol; energy change -51 ± 4 kJ/mol

* * *

**[SiH3][C@H]1C=C2N[C@@H]2S1**
* [NH-]C1=CC([SiH3])[S+]=C1, Ea = 19 ± 2 kJ/mol; energy change -94 ± 9 kJ/mol

* * *

**O=C(O)CCC(F)=S**
* OC1(O)CC=C(F)S1, Ea = 186 ± 2 kJ/mol; energy change 87 ± 2 kJ/mol
* O=C1CCC(F)(S)O1, Ea = 189 ± 2 kJ/mol; energy change -10 ± 2 kJ/mol
* O=C1CCC(O)(F)S1, Ea = 193 ± 2 kJ/mol; energy change -17 ± 2 kJ/mol
* OC1=CCC(F)(S)O1, Ea = 214 ± 3 kJ/mol; energy change 91 ± 2 kJ/mol
* OC1(F)CCC(=S)O1, Ea = 217 ± 2 kJ/mol; energy change 3 ± 2 kJ/mol
* O=C(F)CCC(O)=S, Ea = 245 ± 2 kJ/mol; energy change -6 ± 2 kJ/mol
* F.O=C(O)CC=C=S, Ea = 273 ± 2 kJ/mol; energy change 98 ± 2 kJ/mol